[1,3] hydrogen shift, calculated barrier and reaction energy (gas phase, electronic energies; closed-shell steps only; ±0.03 eV)

barrier, reaction energy in eV
- CC(NO)C(=N)O → CC(NO)C(N)=O: 1.53, -0.51
- O=C1NCCSC1O → OC1=NCCSC1O: 2.02, 0.54
- C=C=C(NC)C(C)=C=O → C=C/C(=N/C)C(C)=C=O: 2.07, -0.70
- C=C(O)/C(=C/Cl)OC → CO/C(=C\Cl)C(C)=O: 2.51, -0.42
- C/N=C(/CS)C1COCO1 → CN/C(=C/S)C1COCO1: 2.68, -0.12
- N=C=C1COC(=O)CC1=O → N=C=C1COC(=O)C=C1O: 2.75, 0.25
- C=C(N)/C=C(\O)CCN → CC(=N)/C=C(\O)CCN: 2.81, -0.15
- CCSSC(C)(O)N(C)C → [CH2-]C(O)(SSCC)[NH+](C)C: 2.93, 2.51
- O=C1CC2=C(Cl)C(O2)SC1=O → O=C1SC2OC(=C2Cl)C=C1O: 3.00, 0.13
- CO/N=C/CN(C)CO → CON/C=C/N(C)CO: 3.01, 0.48
- CN=C=C(N)C=O → C=N/C=C(/N)C=O: 3.09, -0.47
- CCC1=NCCC1C → C/C=C1/NCCC1C: 3.16, 0.37
- NC1=C(Cl)C(=O)CC1 → NC1=C(Cl)C(O)=CC1: 3.29, 0.81
- C=C/C(N)=C(\F)CN → C=CC(=N)C(F)CN: 3.73, -0.12
- CC1(Br)CC(=O)N1 → CC1(Br)C=C(O)N1: 3.84, 1.35